Isomers, calculated energies in kJ/mol (gas phase, electronic energies; best shapes found; ±2 kJ/mol)

CC(C)C1COC1=S < CC(C)C(=C=S)CO < CC(C)C1=C(S)OC1
0, 40, 89

CCN=C=C=CC=O < CCN=C=C1C=CO1 < CC/N=C1\[C]OC=C1
0, 92, 95

O=C(F)CC/C=C\F < O=C1CC[C@H](F)[C@@H]1F < O=C1CCC1C(F)F < O=C=CCCC(F)F < O=C(/C=C/F)CCF < O=C[C@H]1C[C@H]1C(F)F < O=CCCC=C(F)F < OC1=C(C(F)F)CC1 < OC1=CCC1C(F)F
0, 7, 42, 48, 63, 69, 71, 93, 100

C=C/C(C(=C)N)=[N+](\[S-])CC < C=C=C(C(C)=N)N(S)CC < C=C=C(C(=C)N)N(S)CC
0, 58, 79

C=CNCC(C)C=O < C=C/N=C/C(C)CO < CC1=COCCNC1 < C=CNC/C(C)=C\O
0, 11, 21, 23

C=C1CCC(N)=NC1 < C=C1CCC(=N)NC1 < C[C@]12CN=C(N)[C@H]1C2 < C=C1CC=C(N)NC1 < CC12CC=C(N)N1C2 < C=C1[CH-][NH+]=C(N)CC1 < C=C1CC=C([NH-])[NH2+]C1 < C=C1CC=C([NH3+])[N-]C1
0, 8, 21, 38, 85, 157, 210, 227